Computed reactions, easiest found (electronic energies, gas phase; reactants and products apart; closed-shell steps only; machine-learned potential)

Reactions of C=CC(C)=O.C=CO
→ C=CC(C)(O)CC=O: reaction energy -0.81 ± 0.01 eV, barrier 0.73 ± 0.01 eV
→ CC(=O)CCCC=O: reaction energy -1.44 ± 0.01 eV, barrier 1.06 ± 0.01 eV
→ CC(=O)C(C)CC=O: reaction energy -1.49 ± 0.01 eV, barrier 1.17 ± 0.01 eV
→ CC1=CCC(O)CO1: reaction energy -1.12 ± 0.01 eV, barrier 1.31 ± 0.02 eV
→ C/C(O)=C/C/C=C/O: reaction energy -0.59 ± 0.01 eV, barrier 1.53 ± 0.01 eV
→ C=COC(C)(O)C=C: reaction energy -0.29 ± 0.01 eV, barrier 1.60 ± 0.01 eV
→ C=COC(C)C(C)=O: reaction energy -0.74 ± 0.01 eV, barrier 2.24 ± 0.01 eV

Reactions of C=CO.CC(=O)CC(=O)O
→ CC(=O)CC(=O)OC(C)O: reaction energy -0.87 ± 0.02 eV, barrier 0.77 ± 0.02 eV
→ CC(O)(CC=O)CC(=O)O: reaction energy -0.98 ± 0.02 eV, barrier 0.82 ± 0.02 eV
→ CC(=O)CC(O)(O)CC=O: reaction energy -0.49 ± 0.02 eV, barrier 1.00 ± 0.02 eV
→ C/C(=C\C(=O)O)OC(C)O: reaction energy -0.61 ± 0.02 eV, barrier 1.30 ± 0.02 eV
→ C=COC(C)(O)CC(=O)O: reaction energy -0.37 ± 0.02 eV, barrier 1.58 ± 0.02 eV
→ C=C(CC(=O)O)OC(C)O: reaction energy -0.45 ± 0.02 eV, barrier 1.61 ± 0.02 eV
→ CC(=O)CC(=O)OCCO: reaction energy -0.61 ± 0.02 eV, barrier 1.77 ± 0.02 eV

Reactions of C=CO.CC(=O)NCC=O
→ CC(=O)NCC(O)CC=O: reaction energy -1.12 ± 0.03 eV, barrier 0.65 ± 0.03 eV
→ CC(O)(CC=O)NCC=O: reaction energy -0.16 ± 0.03 eV, barrier 1.22 ± 0.03 eV
→ C=COC(O)CNC(C)=O: reaction energy -0.48 ± 0.03 eV, barrier 1.72 ± 0.03 eV
→ C=COC(C)=O.NCC=O: reaction energy 0.26 ± 0.03 eV, barrier 1.87 ± 0.03 eV
→ C=COC=O.CNC(C)=O: reaction energy -0.15 ± 0.03 eV, barrier 3.08 ± 0.03 eV

Reactions of O.O=CCc1ccc(F)cc1
→ OC(O)Cc1ccc(F)cc1: reaction energy -0.54 ± 0.03 eV, barrier 1.53 ± 0.03 eV
→ O=CCC1=CCC(O)(F)C=C1: reaction energy 0.48 ± 0.03 eV, barrier 3.05 ± 0.03 eV
→ O=CC[C@H]1C=CC(F)=C[C@@H]1O: reaction energy 0.94 ± 0.03 eV, barrier 3.13 ± 0.03 eV
→ O=CCC1=CC=C(F)CC1O: reaction energy 0.84 ± 0.03 eV, barrier 3.15 ± 0.03 eV
→ O=CCC1=CC=C(F)C(O)C1: reaction energy 0.88 ± 0.03 eV, barrier 3.21 ± 0.03 eV
→ O=CCC1=C[C@H](O)[C@@H](F)C=C1: reaction energy 0.94 ± 0.03 eV, barrier 3.47 ± 0.03 eV

Reactions of CC(=O)C(C)=O.O
→ CC(=O)C(C)(O)O: reaction energy -0.47 ± 0.01 eV, barrier 1.43 ± 0.01 eV
→ CC(=O)O.CC=O: reaction energy -0.31 ± 0.01 eV, barrier 2.92 ± 0.01 eV
→ C.CC(=O)C(=O)O: reaction energy -0.42 ± 0.01 eV, barrier 3.24 ± 0.01 eV

Reactions of CC(=O)C(C)(C)C.O
→ CC(C)(C)C(C)(O)O: reaction energy -0.33 ± 0.01 eV, barrier 1.60 ± 0.02 eV
→ C.CC(C)(C)C(=O)O: reaction energy -0.52 ± 0.01 eV, barrier 2.96 ± 0.01 eV
→ CC(=O)O.CC(C)C: reaction energy -0.40 ± 0.01 eV, barrier 3.05 ± 0.01 eV

Reactions of CC/C=C/CCN
→ C=CCCC.C=N: reaction energy 1.03 ± 0.02 eV, barrier 2.28 ± 0.02 eV
→ C=C/C=C/CC.N: reaction energy 0.47 ± 0.02 eV, barrier 2.96 ± 0.02 eV
→ CCCC1CCN1: reaction energy 0.36 ± 0.02 eV, barrier 3.39 ± 0.02 eV
→ CCC1CCCN1: reaction energy -0.47 ± 0.02 eV, barrier 4.18 ± 0.02 eV

Reactions of C/C=C/OP(=O)(OC)OC
→ C/C=C1/OP1(O)(OC)OC: reaction energy 2.15 ± 0.03 eV, barrier 2.75 ± 0.03 eV
→ C/C=C/OP1(O)(OC)CO1: reaction energy 2.12 ± 0.03 eV, barrier 2.99 ± 0.03 eV
→ CC=C=O.CO[PH](=O)OC: reaction energy 1.75 ± 0.03 eV, barrier 4.00 ± 0.03 eV
→ CCC1COP(=O)(OC)O1: reaction energy -0.77 ± 0.03 eV, barrier 4.21 ± 0.03 eV

Reactions of [N-]=[N+]=C/C=C/CN
→ NCC1C=CN=N1: reaction energy -0.52 ± 0.02 eV, barrier 1.03 ± 0.02 eV
→ N#N.NCC1C=C1: reaction energy -0.42 ± 0.02 eV, barrier 1.36 ± 0.02 eV
→ N=NC=C=CCN: reaction energy 0.91 ± 0.02 eV, barrier 2.53 ± 0.02 eV
→ C=C/C=C\N=N/N: reaction energy 0.23 ± 0.02 eV, barrier 3.10 ± 0.03 eV

Reactions of S/C=C\CCCl
→ S=CCCCCl: reaction energy -0.04 ± 0.02 eV, barrier 2.20 ± 0.02 eV
→ S=C/C=C/CCl.[H][H]: reaction energy 1.37 ± 0.02 eV, barrier 2.41 ± 0.02 eV
→ C=C/C=C\S.Cl: reaction energy 0.65 ± 0.02 eV, barrier 2.58 ± 0.02 eV
→ C=CC=S.CCl: reaction energy 0.90 ± 0.02 eV, barrier 2.84 ± 0.02 eV
→ CC(Cl)/C=C\S: reaction energy -0.08 ± 0.02 eV, barrier 3.14 ± 0.02 eV

Reactions of COP(=O)(/C=C/CSC)OC
→ C=CCP(=O)(OC)OC.C=S: reaction energy 1.18 ± 0.03 eV, barrier 1.99 ± 0.03 eV
→ COP1(O)(OC)C=C1CSC: reaction energy 2.54 ± 0.03 eV, barrier 2.76 ± 0.03 eV
→ COP(O)(=C=CCSC)OC: reaction energy 2.21 ± 0.03 eV, barrier 3.03 ± 0.03 eV
→ C=O.CO[PH](=O)/C=C/CSC: reaction energy 1.96 ± 0.03 eV, barrier 4.36 ± 0.04 eV

Reactions of C=CCC(F)F
→ C=C/C=C\F.F: reaction energy 0.78 ± 0.02 eV, barrier 2.90 ± 0.02 eV
→ C=C/C=C/F.F: reaction energy 0.80 ± 0.02 eV, barrier 2.91 ± 0.02 eV
→ FC[C@H]1C[C@H]1F: reaction energy 0.77 ± 0.02 eV, barrier 3.87 ± 0.02 eV
→ C=CC(F)CF: reaction energy 0.41 ± 0.02 eV, barrier 4.29 ± 0.02 eV
→ F.FC1C=CC1: reaction energy 1.21 ± 0.02 eV, barrier 4.42 ± 0.02 eV